Easiest reactions found, calculated (gas phase, electronic energies; products apart; closed-shell steps only; machine-learned potential)

reaction, barrier, reaction energy (kcal/mol)
C[C@H]1[C@H](C)O[C@@H]1CO>>C/C=C/C.O=CCO  60 ± 1  10 ± 1
C[C@H]1[C@H](C)O[C@@H]1CO>>C/C=C/CO.CC=O  61 ± 1  11 ± 1
C[C@H]1[C@H](C)O[C@@H]1CO>>C[C@H](O)[C@H](C)/C=C\O  71 ± 1  -10 ± 1
C[C@H]1[C@H](C)O[C@@H]1CO>>C=C1O[C@@H](C)[C@@H]1C.O  80 ± 1  10 ± 1
C[C@H]1[C@H](C)O[C@@H]1CO>>C[C-]1[C@H](C)[OH+][C@@H]1CO  93 ± 1  78 ± 1
C[C@H]1[C@H](C)O[C@@H]1CO>>C=O.C[C@@H]1CO[C@H]1C  99 ± 1  25 ± 1
CO[C@@H]1C2=NN[C@H]1O2>>CO[C@H]1[C@H]2NN1[C]O2  3 ± 2  -14 ± 2
CC(=C=C=N)C(N)(O)CN>>CC(=C=C=N)C(=O)CN.N  38 ± 1  8 ± 1
CC(=C=C=N)C(N)(O)CN>>CC(=C=C=N)C(=N)CN.O  49 ± 1  12 ± 1
CC(=C=C=N)C(N)(O)CN>>CC=C=C=N.NCC(N)=O  74 ± 1  1 ± 1
CC(=C=C=N)C(N)(O)CN>>CC1=CC(=N)NC1(O)CN  78 ± 1  -48 ± 1
CCC(NO)C(C)(C)C=O>>CC[C@@H]1NO[C@@H](O)C1(C)C  31 ± 1  -9 ± 1
CCC(NO)C(C)(C)C=O>>CCC([NH2+][O-])C(C)(C)C=O  46 ± 1  17 ± 1
CCC(NO)C(C)(C)C=O>>CCC(=N)C(C)(C)C=O.O  60 ± 1  -28 ± 1